Cycloaddition, calculated reaction energy (electronic energies, gas phase; relative to separate molecules; from a machine-learned potential, ±4 kJ/mol)

(reaction energy; kJ/mol)
C=[N+](C)[O-].Clc1ccc(CCBr)cc1>>CN1C[C@@H]2C=C(Cl)C=C[C@]2(CCBr)O1  2
C#[N+][O-].CC(Br)c1ccncc1>>C[C@@H](Br)[C@@]12C=CN=C[C@@H]1C=NO2  -62
CC(Br)c1ccc(Cl)cc1.O=[O+][O-]>>C[C@@H](Br)[C@]12C=CC(Cl)=C[C@H]1OOO2  -102
CC(Br)c1ccc(F)cc1.O=[O+][O-]>>C[C@@H](Br)C1=CC=C(F)[C@H]2OOO[C@@H]12  -97
BrCCCc1ccccc1.C=[N+]=[N-]>>C=NN1[C@@H]2C=CC=C[C@@]21CCCBr  111
Fc1ccc(CCBr)cc1.[N-]=[N+]=N>>FC1=C[C@@H]2N=NN[C@]2(CCBr)C=C1  41
C=[N+](C)[O-].Clc1ccc(CCBr)cc1>>CN1C[C@@H]2C=C(CCBr)C=C[C@]2(Cl)O1  -12
C=[N+](C)[O-].CC(Br)c1ccncc1>>C[C@@H](Br)[C@@]12C=CN=C[C@@H]1CN(C)O2  -2